Isomers, calculated energies in eV (gas phase, electronic energies; best shapes found; from a machine-learned potential, ±0.03 eV)

CC1(C)S[C@@H](O)C[C@]1(C)Br  0.00
C[C@@]1(S)C[C@H](O)C[C@@]1(C)Br  0.11
CC(C)(Br)C(C)(C)SC=O  0.26
CC(C)(S)C(C)(Br)CC=O  0.55
CC(C)(S)C(C)(Br)/C=C/O  0.82